Calculated reactions (gas phase, no zero-point energy; relative to separate molecules; closed-shell steps only)

reaction, barrier (kcal/mol)
C#CNCC=C.OC1=C2CCB12>>C=CCN[C]/C=C1/CCB=C1O,6.0 ± 0.9
C#CNCC=C.OC1=C2CCB12>>C#CN/C=C/CC1=C(O)BCC1,12.3 ± 0.9
C#CNCC=C.OC1=C2CCB12>>C=CCNC(=C)C12CCB1C2=O,16.7 ± 0.8
C#CNCC=C.OC1=C2CCB12>>C#CNCC(C)OC1=C2CCB21,45.3 ± 0.9
C#CNCC=C.OC1=C2CCB12>>C#CNCCCOC1=C2CCB21,52.6 ± 0.8
BC1=NOCCC1=C=O>>O=C1BC2=NOCCC12,65.2 ± 0.6
BC1=NOCCC1=C=O>>BC(=C=C=O)N=O.C=C,80.9 ± 2.1
CCCC(C)(C)SOC>>C=C(C)CCC.COS,55.6 ± 0.7
C[C@H]1CC[C@@H](O)P1C>>CC1CC=CP1C.O,69.5 ± 0.6
C[C@H]1CC[C@@H](O)P1C>>CCC(C)P(C)C=O,88.9 ± 0.6
C[C@H]1CC[C@@H](O)P1C>>CP1CCCCC1O,103.4 ± 0.6
CC1(C)CSC=C(NS)N1O>>CC1(C)C[S+]=CC(N[S-])=N1.O,37.6 ± 2.2
CC1(C)CSC=C(NS)N1O>>C=C(C)C.O/N=C(/C=S)NS,44.1 ± 0.9
CC1(C)CSC=C(NS)N1O>>CC1(C)CSC/C(=N/S)N1O,48.0 ± 0.8
CC1(C)CSC=C(NS)N1O>>CC1(C)CSCC(N[S-])=[N+]1O,55.1 ± 0.8
C[C@H]1C=CP[C@@H](Br)[C@]1(C)N>>Br.C[C@H]1C=CP=C[C@]1(C)N,47.3 ± 0.7
C[C@H]1C=CP[C@@H](Br)[C@]1(C)N>>CC1=C(C)C(Br)PC=C1.N,61.5 ± 0.7
C[C@H]1C=CP[C@@H](Br)[C@]1(C)N>>C[C@H]1[C@H]2CP[C@@H](Br)[C@]1(C)N2,74.5 ± 0.7
C[C@H]1C=CP[C@@H](Br)[C@]1(C)N>>C.C[C@H]1C=CP[C@@H](Br)C1=N,87.9 ± 2.1
CC(S)(Cl)CN.CO/C(Br)=C\F>>CO[C@](Br)(CF)NC[C@](C)(S)Cl,44.9 ± 0.9
CC(S)(Cl)CN.CO/C(Br)=C\F>>CNCC(C)(S)Cl.O/C(Br)=C\F,61.2 ± 0.8
BrC1=NN1.S=C(Cl)C1=CC1>>S=C(Cl)C1(N2N=C2Br)CC1,11.1 ± 0.7
BrC1=NN1.S=C(Cl)C1=CC1>>ClC1=C2CC2N=C(Br)NS1,11.7 ± 2.2
BrC1=NN1.S=C(Cl)C1=CC1>>ClC1=C2C[C@H]2[C@]2(Br)NN2S1,14.6 ± 0.7
BrC1=NN1.S=C(Cl)C1=CC1>>S/C(Cl)=C1/CC1N1N=C1Br,15.1 ± 0.7
CBC(C)(C#CBr)C(C)=N>>BC.C=C(C#CBr)C(C)=N,32.9 ± 0.7
CBC(C)(C#CBr)C(C)=N>>CBC(C)=C=CBr.CC#N,35.2 ± 0.7
CBC(C)(C#CBr)C(C)=N>>C=C(N)C(C)(BC)C#CBr,69.0 ± 0.7
CC(C)=CC(O)C=C=O>>CC1(C)C(=O)[C@H]2[C@H](O)[C@H]21,31.6 ± 0.4
CC(C)=CC(O)C=C=O>>C#CO.CC(C)=CC=O,46.5 ± 0.4
CC(C)=CC(O)C=C=O>>C=C=O.CC(C)=CC=O,56.8 ± 0.4
CC(C)=CC(O)C=C=O>>CC(C)=CC1CC(=O)O1,63.7 ± 0.4
C=C=C=C(O)/N=C/C>>C=C=C1C(O)=NC1C,26.3 ± 0.6
C=C=C=C(O)/N=C/C>>CC1CC#CC(O)=N1,28.5 ± 0.6
C=C=C=C(O)/N=C/C>>CC#CC(=O)/N=C/C,39.2 ± 0.6
C=C=C=C(O)/N=C/C>>C=CC#CO.CC#N,43.9 ± 0.6
C=C=C=C(O)/N=C/C>>C=C=C/C(O)=N\C=C,53.3 ± 0.6
FC#CC(F)P.NNC1=NC1>>NN[C@]1(P[C@@H](F)C#CF)CN1,34.0 ± 0.8